Loss of fluoromethane, calculated reaction energy and barrier (gas phase, no zero-point energy; products apart; closed-shell steps only; machine-learned potential, ±0.02 eV)

(reaction energy, barrier; eV)
- CC1=CCNC1(Cl)CF → CF.Cc1cc[nH]c1Cl: 0.38, 3.25
- C=CSCC(CF)PC → C=CSC/C=P/C.CF: 1.08, 3.71
- NCC(O)(Cl)CF → CF.NCC(=O)Cl: 0.57, 4.32
- CNC(=N)F → CF.N=C=N: 1.12, 4.46